Calculated reactions (gas phase, electronic energies; reactants and products apart; ±0.6 kcal/mol)

C/[CH:1]=C1/CCC[N:2]([CH2:3]O)[O:4]1>>C[CH2:1]C(CCC/[N:2]=[CH:3]/O)=[O:4]
broken N2–O4, C3–H5; formed C1–H5
barrier 28 kcal/mol   ΔE -45 kcal/mol

C/C=C1/CCC[N:1]([CH2:2][OH:3])O1>>C/C=C1/CCC[NH:1]O1.[CH2:2]=[O:3]
broken N1–C2, O3–H4; formed N1–H4
barrier 47 kcal/mol   ΔE +23 kcal/mol

* * *

O=C(F)CB(O)[OH:1].[CH:2]#[N:3]>>O=C(F)CB(O)[O:1][CH:2]=[NH:3]
broken O1–H4; formed O1–C2, H4–N3
barrier 51 kcal/mol   ΔE -10 kcal/mol

OB(O)C[C:1](F)=[O:2].[CH:3]#[N:4]>>OB(O)C[C:1](F)([OH:2])[N+:4]#[C-:3]
broken C3–H5; formed C1–N4, O2–H5
barrier 61 kcal/mol   ΔE +12 kcal/mol

N#[CH:3].O=C(F)[CH2:1][B:2](O)O>>N#[C:3][B:2](O)O.O=C(F)[CH3:1]
broken C1–B2, C3–H4; formed C1–H4, B2–C3
barrier 66 kcal/mol   ΔE -10 kcal/mol

* * *

C=C[C:4](OC)=[CH2:3].CC([CH2:1]C(=O)F)=[O:2]>>C=C[C:4](OC)([O:2]/C(C)=[CH:1]/C(=O)F)[CH3:3]
broken C1–H5; formed O2–C4, H5–C3
barrier 28 kcal/mol   ΔE -6 kcal/mol

CC(=O)C[C:1](F)=[O:2].COC(C=[CH2:4])=[CH2:3]>>COC1=C[CH2:4][C:1](F)(CC(C)=O)[O:2][CH2:3]1
formed C1–C4, O2–C3
barrier 33 kcal/mol   ΔE -16 kcal/mol

* * *

CC(CN)=[C:1]=CN[OH:2]>>C/C(CN)=[CH:1]/C=[NH+]\[O-:2]
broken O2–H3; formed C1–H3
barrier 23 kcal/mol   ΔE -21 kcal/mol

CC(CN)=[C:1]=C[NH:2][OH:3]>>C/C(CN)=[C:1](\C=[NH:2])[OH:3]
broken N2–O3; formed C1–O3
barrier 43 kcal/mol   ΔE -61 kcal/mol

CC(CN)=[C:1]=C[NH:2]O>>C/C(CN)=[CH:1]/C=[N:2]/O
broken N2–H3; formed C1–H3
barrier 46 kcal/mol   ΔE -30 kcal/mol

CC(=C=[CH:1][NH:2][OH:3])CN>>CC(=C=[C:1]=[NH:2])CN.[OH2:3]
broken C1–H4, N2–O3; formed O3–H4
barrier 70 kcal/mol   ΔE -21 kcal/mol